Computed barriers for different R in [R]c1ccc[nH]1 with dimethylborane (addition) (gas phase, electronic energies; relative to separate molecules; lowest routes found; ±0.6 kcal/mol)

R = methyl: CBC.Cc1ccc[nH]1 → CB(C)[C@@H]1C=CN[C@H]1C

barrier, reaction energy (kcal/mol)
- methoxy  14.5  -13.1
- propynyl  21.1  -4.1
- methyl  14.7  -8.1
- chloro  17.5  -16.7
- fluoro  12.2  -21.4
- H  16.5  -7.3